Calculated barriers (gas phase, electronic energies; from a machine-learned potential, ±3 kJ/mol)

COC(C)/N=C(\C)CCCCl

| product | barrier (kJ/mol) | kind |
|---|---|---|
| C/C=N/C(C)CCCCl.C=O | 197 | loss of formaldehyde |
| C=C(C)NC(C)OC.C=CCl | 241 |  |
| C=C/N=C(\C)CCCCl.CO | 287 | loss of methanol |
| C.C=C(CCCCl)/N=C/OC | 294 | loss of methane |